Easiest reactions found, calculated (electronic energies, gas phase; relative to separate molecules; products apart, ions in contact; from a machine-learned potential, ±0.8 kcal/mol)

C/N=C(/C)CS.OC1(S)NO1
→ C/N=C(/C)CS.O=C(S)NO: ΔE -25.6 kcal/mol; activation energy 4.4 kcal/mol
→ C/[NH+]=C(/C)CS.OC1([S-])NO1: ΔE +4.5 kcal/mol; activation energy 23.9 kcal/mol